Computed reactions and their energies (gas phase, no zero-point energy; reactants and products apart; closed-shell steps only)

C=C(Br)/C=N/N.N/N=C1\N=NO1

| product | reaction energy (kcal/mol) |
|---|---|
| NN(C/C(Br)=C\N=[NH2+])C1=N[N-]O1 | +16.6 ± 2.2 |


C=C(C)CCNO

| product | reaction energy (kcal/mol) |
|---|---|
| C=C(C)C.C=NO | +11.7 ± 0.5 |
| C=C(C)CC=N.O | -24.8 ± 0.5 |
| CC1CCNOC1 | -10.7 ± 0.5 |
| CC1(C)CCN1O | +0.8 ± 0.5 |